Calculated relative energies of isomers, kcal/mol (electronic energies, gas phase; best shapes found)

| isomer | energy |
|---|---|
| C=C/C=C(/CCO)SC | 0.0 |
| C=CC/C(=C\CO)SC | 7.1 ± 0.6 |
| C=CCC1(SC)CCO1 | 9.9 ± 0.6 |

---

| isomer | energy |
|---|---|
| CC/C(O)=C/c1ccc(C)cc1 | 0.0 |
| C/C=C(/O)Cc1ccc(C)cc1 | 4.8 ± 0.5 |
| C=C1C=CC(C/C(O)=C\C)C=C1 | 34.1 ± 0.5 |

---

| isomer | energy |
|---|---|
| CCC(C)(C(C)=S)C(O)O | 0.0 |
| CC[C@@]1(C)CCSO[C@@H]1O | 0.6 ± 0.7 |
| CC[C@@H](C)[C@H](C)SOC=O | 1.5 ± 0.7 |
| CC[C@@]1(C)[C@H](C)SO[C@@H]1O | 2.8 ± 0.7 |
| CC[C@](C)(C=O)[C@H](C)SO | 9.2 ± 0.7 |

---

| isomer | energy |
|---|---|
| CS(=O)CC(=O)CBr | 0.0 |
| CS(=O)C/C(O)=C/Br | 5.2 ± 0.6 |
| C[S+](O)[CH-]/C(O)=C/Br | 32.7 ± 0.6 |
| [CH2-][S+](O)C/C(O)=C/Br | 33.6 ± 0.6 |

---

| isomer | energy |
|---|---|
| C=C[Si@@]1(O)[C@H](C)CN1CF | 0.0 |
| C=C[Si@@H]1O[C@H](F)NC[C@H]1C | 10.7 ± 0.7 |
| C=C[Si@H](O)[C@H](C)C/N=C/F | 18.2 ± 0.7 |
| C=C[Si@H](F)[C@H](C)C[N+](=C)[O-] | 42.5 ± 0.7 |
| C=C[Si@@H]1ON(CF)C[C@H]1C | 56.0 ± 0.7 |

---

| isomer | energy |
|---|---|
| C=C1C[C@@H](C)[C@@](C)(CC)C1 | 0.0 |
| C=C1CCC(C)(C(C)C)C1 | 0.1 ± 0.4 |
| C#CCC(C)(CC)C(C)C | 30.9 ± 0.4 |

---

| isomer | energy |
|---|---|
| C/C=C\C(=O)CCC | 0.0 |
| C=CCC(=O)CCC | 2.3 ± 0.3 |
| C/C=C/C(O)=C/CC | 7.4 ± 0.3 |
| C=C/C=C(\O)CCC | 7.8 ± 0.3 |
| C/C=C/[C@@]1(O)C[C@@H]1C | 20.1 ± 0.3 |
| CCCC1(O)C=CC1 | 22.1 ± 0.3 |
| C/C=C\[C@@]1(O)C[C@@H]1C | 22.8 ± 0.3 |
| C/C=C\[C@@]1(O)C[C@H]1C | 22.8 ± 0.3 |

---

| isomer | energy |
|---|---|
| O=C1CCCC1 | 0.0 |
| C=CCC(C)=O | 17.0 ± 0.2 |
| C=CCC(=C)O | 28.0 ± 0.2 |
| O[C@@]12CC[C@@H]1C2 | 44.2 ± 0.2 |

---

| isomer | energy |
|---|---|
| O=[N+]([O-])/C=C(\O)CCCl | 0.0 |
| O=C(/C=[N+](/[O-])O)CCCl | 4.8 ± 0.6 |
| O=NO/C=C(\O)CCCl | 9.3 ± 0.6 |
| [O-][N+](O)=C=C(O)CCCl | 46.7 ± 0.6 |

---

| isomer | energy |
|---|---|
| CC[SiH2]C(C=O)SC | 0.0 |
| CS[C@@H]1CO[C@H](C)[SiH2]1 | 8.8 ± 0.6 |
| C[SiH2]C(C)OCC=S | 21.9 ± 0.6 |
| CS[C@@H]1C[OH+][C@H](C)[SiH-]1 | 66.5 ± 0.6 |